Calculated relative energies of isomers, kcal/mol (gas phase, electronic energies; best shapes found; ±0.7 kcal/mol)

CCC#C/C(F)=C(/C)Br  0.0
C/C(Br)=C(\F)C=C1CC1  4.0
C=C(Br)C(F)=C=CCC  4.0
CC=C=C=C(F)C(C)Br  8.3
CCC(F)=C=C=C(C)Br  8.5
C/C=C\C1=C(F)C1(C)Br  15.9

CO[C@@H]1CCC[C@@H]1P(=O)(O)O  0.0
COP1(O)(O)OC2CCCC21  17.7
COC1CCCC1P(=O)([O-])[OH2+]  29.5
COC1C2CCC1[PH](O)(O)O2  48.4
CO/C=C/CCC=P(O)(O)O  60.5

COP(=O)(OC)[C@@H]1CCC[C@H]1Br  0.0
CO[PH]1(OC)OC2CC(Br)C1C2  50.7
COP1(O)(OC)[C@H]2[C@H](Br)CC[C@H]21  58.3
COP(O)(=CCC/C=C\Br)OC  59.9

CC(CO)C(=O)S  0.0
CC(CO)C(O)=S  2.2
C[C@@H]1CO[C@@]1(O)S  20.8